Computed reactions, easiest found (electronic energies, gas phase; products apart; closed-shell steps only; machine-learned potential, ±3 kJ/mol)

# O=C(O)C[C@@H]1N[C@H]1C1CCC1
→ C[C@@H]1N[C@H]1C1CCC1.O=C=O: barrier 342 kJ/mol   reaction energy -23 kJ/mol  (loss of carbon dioxide)
→ C1=NC1C1CCC1.CC(=O)O: barrier 448 kJ/mol   reaction energy 132 kJ/mol  (loss of acetic acid)